Calculated reactions, lowest barriers found (gas phase, electronic energies; products apart; closed-shell steps only)

reaction, barrier, reaction energy (kcal/mol)
CC1(C)OCO/C1=C\C(=O)F>>CC1(C)OCOC1=C=C=O.F,57.6 ± 0.8,38.5 ± 0.8
CC1(C)OCO/C1=C\C(=O)F>>C=O.CC1(C)C(=O)C1C(=O)F,60.2 ± 0.8,43.9 ± 0.8
CC1(C)OCO/C1=C\C(=O)F>>C[C@@]12C[C@]1(/C=C(\O)F)OCO2,68.7 ± 0.8,38.0 ± 0.8
CC1(C)OCO/C1=C\C(=O)F>>C=C(C)/C(=C/C(=O)F)OCO,69.3 ± 0.8,14.4 ± 0.8
CC1(C)OCO/C1=C\C(=O)F>>CC(C)(/C=C/C(=O)F)OC=O,81.9 ± 0.8,-7.7 ± 0.8
CC1(C)OCO/C1=C\C(=O)F>>CC1(C)O[C@@H]2O[C@@]21/C=C(\O)F,88.3 ± 0.8,52.2 ± 0.8
CO/C(C)=C(/N)COO>>CO[C@@](C)(O)[C@]1(N)CO1,40.0 ± 2.1,-58.1 ± 0.6
C[C@@H]([C@H](N)O)[C@@H]1CC1=C=S>>C[C@@H](C=O)[C@@H]1CC1=C=S.N,40.9 ± 0.7,11.2 ± 0.7
C[C@@H]([C@H](N)O)[C@@H]1CC1=C=S>>C[C@@H](C=N)[C@@H]1CC1=C=S.O,59.6 ± 0.7,13.6 ± 0.7
C/N=C(/CO)OC(C)N>>CC=N.CNC(=O)CO,26.0 ± 0.6,-2.5 ± 0.6
C/N=C(/CO)OC(C)N>>C=CN.CNC(=O)CO,36.4 ± 0.6,0.5 ± 0.6
C/N=C(/CO)OC(C)N>>C/N=C/CO.CC(N)=O,70.6 ± 0.7,-4.3 ± 0.6
BC(=C)C(C)CC>>B/C(C)=C\C.C=C,54.6 ± 0.5,25.2 ± 0.5
BC(=C)C(C)CC>>B[C@@]1(C)CC[C@@H]1C,61.7 ± 2.1,7.8 ± 0.5
BC(=C)C(C)CC>>B[C@@]1(C)C[C@@H]1CC,73.3 ± 2.1,5.0 ± 0.5
C[C@@]1(N)C(=C=S)[C@H]1Br>>C/C(N)=C1/C(=S)C1Br,29.4 ± 0.6,-7.0 ± 0.6
C[C@@]1(N)C(=C=S)[C@H]1Br>>C/C(N)=C1\C(=S)C1Br,39.8 ± 2.1,-7.1 ± 0.6